Isomers, calculated energies in eV (gas phase, no zero-point energy; best shapes found; ±0.016 eV)

isomer,energy
NNC(N)=S,0.00
N/N=C(\N)S,0.52
N=C(S)NN,0.61
N/N=C(/[NH3+])[S-],1.11
N=C([S-])[NH2+]N,1.19
NC1(S)NN1,1.44